Loss of acetone, calculated barrier and reaction energy (gas phase, electronic energies; products apart; machine-learned potential, ±0.8 kcal/mol)

(barrier, reaction energy; kcal/mol)
C=C(C)ON1CC1(F)C(C)=O → CC(=O)C1(F)C=N1.CC(C)=O: 31.7, -22.8
C=C(C)O[C@](P)(CC)[C@@H](C)F → CC(C)=O.CC/C(P)=C(\C)F: 47.8, -4.7
C=C(C)O[C@](P)(CC)[C@@H](C)F → C/C=C(/P)C(C)F.CC(C)=O: 41.1, -3.3
C=C(C)O[C@](P)(CC)[C@@H](C)F → CC(C)=O.CCC(=P)C(C)F: 31.5, -4.2